Easiest reactions found, calculated (gas phase, electronic energies; relative to the pair in contact; products in contact; from a machine-learned potential, ±0.6 kcal/mol)

{"reactant": "NCCCBr.[CH2-]C#N", "reactions_kcal_mol": [{"product": "N#CCCCCN.[Br-]", "barrier": 6.0, "reaction_energy": -57.7, "type": "substitution at carbon"}, {"product": "CC#N.NCC[CH-]Br", "barrier": 18.6, "reaction_energy": 13.3, "type": "hydrogen transfer between molecules"}, {"product": "CC#N.N[CH-]CCBr", "barrier": 35.6, "reaction_energy": 32.1, "type": "hydrogen transfer between molecules"}]}